Calculated relative energies of isomers, kcal/mol (gas phase, no zero-point energy; best shapes found; ±0.6 kcal/mol)

| isomer | energy |
|---|---|
| CC(CCN(C)C)P(=O)(O)O | 0.0 |
| CC(CCN(C)C)P(=O)([O-])[OH2+] | 30.1 |
| CC1CC(N(C)C)O[PH]1(O)O | 37.2 |
| CC(CCN(C)C)=P(O)(O)O | 46.5 |
| C=[N+](C)CCC(C)[PH]([O-])(O)O | 85.5 |

---

| isomer | energy |
|---|---|
| C[C@H]1C[C@@H](/C=N/C=S)C1 | 0.0 |
| C[C@H]1C[C@@H]([C@@H]2N=CS2)C1 | 0.9 |
| [C-]#[N+][C@H](S)[C@H]1C[C@@H](C)C1 | 7.0 |

---

| isomer | energy |
|---|---|
| C[C@@]12CCC[C@@H]1NCC2 | 0.0 |
| CCCC1(C)C=NCC1 | 9.3 |
| C=NC1CCCC1(C)C | 13.3 |
| CC1CCC/C=N\CC1 | 14.1 |
| C[C@]12[CH-]C[NH2+][C@H]1CCC2 | 69.7 |
| C=CCC1(C)[CH-][NH2+]CC1 | 77.3 |

---

| isomer | energy |
|---|---|
| N[C@@]1(O)NCC[C@@H]1O | 0.0 |
| N[C@@]1(NO)CC[C@@H]1O | 53.0 |
| N/C(CC[CH-][OH2+])=N\O | 109.7 |